Reactions found by calculation (gas phase, no zero-point energy; products apart; closed-shell steps only)

C[C@H:1]1[CH2:2][C@@H:3]1/C=[CH:4]/N>>C[C:1](=[CH2:2])/[CH:3]=C\[CH2:4]N
broken C1–H5, C2–C3; formed C4–H5
reaction energy -10 ± 2 kJ/mol   barrier 239 ± 2 kJ/mol

C[C@H]1C[C@@H]1/[CH:1]=C/[NH2:2]>>C[C@H]1C[C@@H]1[CH2:1]C=[NH:2]
broken N2–H3; formed C1–H3
reaction energy -7 ± 2 kJ/mol   barrier 281 ± 2 kJ/mol

PCC1=C[CH2:1]O[CH:2]1[Cl:3]>>PCc1c[cH:1]o[cH:2]1.[ClH:3]
broken C1–H4, C2–Cl3; formed Cl3–H4
reaction energy 13 ± 2 kJ/mol   barrier 136 ± 2 kJ/mol

PC[C:1]1=C[CH2:2][O:3][CH:4]1[Cl:5]>>PC[C:1](C=[CH2:2])([CH:4]=[O:3])[Cl:5]
broken C2–O3, C4–Cl5; formed C1–Cl5
reaction energy 31 ± 2 kJ/mol   barrier 214 ± 2 kJ/mol

ClC1OC[CH:3]=[C:2]1C[PH2:1]>>Cl[C@@H]1OC[CH2:3][C@:2]12C[PH:1]2
broken P1–H4; formed P1–C2, C3–H4
reaction energy -6 ± 2 kJ/mol   barrier 250 ± 2 kJ/mol

CC[C:1](=O)[O:2][C:3](=O)[Cl:4]>>CC[C:1](=O)[Cl:4].O=[C:3]=[O:2]
broken C1–O2, C3–Cl4; formed C1–Cl4
reaction energy -72 ± 2 kJ/mol   barrier 94 ± 2 kJ/mol

C[CH2:1][C:2](=O)[O:3]C(Cl)=[O:4]>>C[CH:1]=[C:2]=O.ClC(=[O:3])[OH:4]
broken C1–H5, C2–O3; formed O4–H5
reaction energy 114 ± 2 kJ/mol   barrier 150 ± 2 kJ/mol

O=C(C[CH3:1])O[C:2](=O)[Cl:3]>>O=C1C[CH2:1][C:2](=O)O1.[ClH:3]
broken C1–H4, C2–Cl3; formed C1–C2, Cl3–H4
reaction energy -24 ± 2 kJ/mol   barrier 278 ± 2 kJ/mol

C[CH2:1]C(OC(=O)Cl)=[O:2]>>C/[CH:1]=C(\OC(=O)Cl)[OH:2]
broken C1–H3; formed O2–H3
reaction energy 83 ± 2 kJ/mol   barrier 323 ± 2 kJ/mol

CCC1=[C:1](N)C[CH2:2][O:3]1>>CCC([C:1]1(N)C[CH2:2]1)=[O:3]
broken C2–O3; formed C1–C2
reaction energy 7 ± 2 kJ/mol   barrier 220 ± 9 kJ/mol

C[CH2:1]C1=C([NH2:2])CCO1>>C/[CH:1]=C1/OCCC1=[NH:2].[H:3][H:4]
broken C1–H3, N2–H4; formed H3–H4
reaction energy 125 ± 2 kJ/mol   barrier 277 ± 2 kJ/mol

C1CC([NH2:3])=C([CH2:2][CH3:1])O1>>C1CC(=[NH:3])C(=[CH2:2])O1.[CH4:1]
broken C1–C2, N3–H4; formed C1–H4
reaction energy 58 ± 2 kJ/mol   barrier 308 ± 2 kJ/mol

CCC1=C(N)[CH2:1]C[O:2]1>>CCC1=C(N)[CH-:1]C[OH+:2]1
broken C1–H3; formed O2–H3
reaction energy 300 ± 3 kJ/mol   barrier 338 ± 3 kJ/mol

C[CH2:1][C:2]1=C(N)CC[O:3]1>>C[CH:1]=[C:2]=C(N)CC[OH:3]
broken C1–H4, C2–O3; formed O3–H4
reaction energy 95 ± 2 kJ/mol   barrier 355 ± 2 kJ/mol

CCC1=[C:1]([NH2:2])[CH2:3]CO1>>CCC(OC[CH3:3])=[C:1]=[NH:2]
broken C1–C3, N2–H4; formed C3–H4
reaction energy 114 ± 2 kJ/mol   barrier 444 ± 2 kJ/mol

CC(=[CH2:1])[C:2](N)(F)[CH2:3][OH:4]>>CC([CH3:1])=[C:2](N)F.[CH2:3]=[O:4]
broken C2–C3, O4–H5; formed C1–H5
reaction energy 98 ± 2 kJ/mol   barrier 216 ± 2 kJ/mol

C[C:2](C(N)(F)C[OH:3])=[CH2:1]>>C[C:2]1([CH3:1])C(N)(F)C[O:3]1
broken O3–H4; formed C1–H4, C2–O3
reaction energy 24 ± 2 kJ/mol   barrier 299 ± 2 kJ/mol

C[C:2](C(N)(F)C[OH:3])=[CH2:1]>>C[C@@H:2]1[C@@](N)(F)C[O:3][CH2:1]1
broken O3–H4; formed C1–O3, C2–H4
reaction energy -26 ± 2 kJ/mol   barrier 348 ± 2 kJ/mol

C/N=[C:1]1\C(=S)[S:2]1>>C[N+]#[C:1]C([S-])=[S:2]
broken C1–S2
reaction energy -11 ± 2 kJ/mol   barrier 23 ± 2 kJ/mol

S=[C:3]1/C(=N\[CH3:1])[S:2]1>>S=[CH:3]C(N=[CH2:1])=[S:2]
broken C1–H4, S2–C3; formed C3–H4
reaction energy -34 ± 2 kJ/mol   barrier 168 ± 2 kJ/mol

N(=C1\SC1=[S:2])/[CH3:1]>>N(C1=C([SH:2])S1)=[CH2:1]
broken C1–H3; formed S2–H3
reaction energy 85 ± 2 kJ/mol   barrier 205 ± 2 kJ/mol

C=CC1(OC)O[CH:2]=[S+][BH-:1]1O>>C=CC1(OC)O[CH2:2]S[B:1]1O
broken B1–H3; formed C2–H3
reaction energy -112 ± 3 kJ/mol   barrier 173 ± 3 kJ/mol

C=C[C:1]1([O:2]C)O[CH:3]=[S+][BH-]1O>>C=C[C:1]1=[O+][CH:3]([O:2]C)S[BH-]1O
broken C1–O2; formed O2–C3
reaction energy 35 ± 3 kJ/mol   barrier 175 ± 3 kJ/mol

O[BH-]1[S+]=CO[C:2]1(C=[CH2:1])[O:3][CH3:4]>>O[BH-]1[S+]=CO/[C:2]1=C/[CH3:1].[O:3]=[CH2:4]
broken C2–O3, C4–H5; formed C1–H5
reaction energy 38 ± 3 kJ/mol   barrier 200 ± 3 kJ/mol

CCC(C)(CN=N)C(=[NH:1])[OH:2]>>CCC(C)(CN=N)C([NH2:1])=[O:2]
broken O2–H3; formed N1–H3
reaction energy -56 ± 3 kJ/mol   barrier 153 ± 3 kJ/mol

CCC(C)(C(=N)O)[CH2:1][N:2]=[NH:3]>>CCC(C)(C(=N)O)[CH3:1].[N:2]#[N:3]
broken C1–N2, N3–H4; formed C1–H4
reaction energy -241 ± 3 kJ/mol   barrier 225 ± 3 kJ/mol

CC[C:1](C(=N)O)([CH3:2])[CH2:3]N=[NH:4]>>CC[C:1](C(=N)O)=[CH2:2].N(=[CH2:3])[NH2:4]
broken C1–C3, C2–H5; formed N4–H5
reaction energy 75 ± 3 kJ/mol   barrier 258 ± 3 kJ/mol

CCC(C)(CN=N)[C:1](=[NH:2])[OH:3]>>CCC(C)(CN=N)[C:1]#[N:2].[OH2:3]
broken C1–O3, N2–H4; formed O3–H4
reaction energy 28 ± 3 kJ/mol   barrier 269 ± 3 kJ/mol

CCC(C)(CN=[NH:1])[C:2](=N)[OH:3]>>CCC1(C)CN=[N:1][C:2]1=N.[OH2:3]
broken N1–H4, C2–O3; formed N1–C2, O3–H4
reaction energy 4 ± 3 kJ/mol   barrier 309 ± 3 kJ/mol

CC[C:1](C)(CN=N)[C:2](=N)[OH:3]>>CC[CH:1](C)CN=N.N=[C:2]=[O:3]
broken C1–C2, O3–H4; formed C1–H4
reaction energy 12 ± 3 kJ/mol   barrier 372 ± 3 kJ/mol